Isomers, calculated energies in kcal/mol (electronic energies, gas phase; best shapes found; machine-learned potential)

isomer,energy
CC1(/C(O)=C/C(=O)SN)CS1,0
CC1(C(=O)CC(=O)SN)CS1,2 ± 1
C/C(=C/S)C(=O)CC(=O)SN,2 ± 1
CC1(C(=O)/C=C(\O)SN)CS1,5 ± 1
C=C(CS)C(=O)CC(=O)SN,6 ± 1

isomer,energy
CCC1(S)CC=C(F)S1,0
CCC(=S)CCC(F)=S,2 ± 1
C/C=C(\S)CCC(F)=S,5 ± 1
C/C=C(/F)SC(=S)CC,8 ± 1
CCC(=S)C/C=C(/F)S,13 ± 1

isomer,energy
CC(=O)OCC(=O)O/N=C\[SiH3],0
CC(=O)O/C=C(/O)O/N=C\[SiH3],24 ± 1
C=C1OCC(O)(O/N=C\[SiH3])O1,26 ± 1

isomer,energy
COC(O)(C#N)OC(=O)CC#N,0
COC(=O)/C=N\OC(=O)CC#N,26 ± 1
COC(=O)/C=N\O/C(O)=C\C#N,39 ± 1
CO/C(=C/N=O)OC(=O)CC#N,57 ± 1

isomer,energy
NC1=C(CO)COC1O,0
N=C1[C@@H](CO)CO[C@@H]1O,0
NC(C=O)=C(CO)CO,5 ± 1
C=C(CO)C(=N)C(O)O,5 ± 1
NC1=COC1(CO)CO,30 ± 1
N=C1C(O)C1(CO)CO,37 ± 1

isomer,energy
CC#CC(C)F,0
CC=C=C(C)F,2 ± 1
CC1=C(F)C1C,25 ± 1

isomer,energy
CC(=S)C(O)(F)C#N,0
NC1=CC(=S)C1(O)F,5 ± 1
N=C1CC1(S)C(=O)F,16 ± 1
N=C1CC(=S)C1(O)F,19 ± 1
[NH+]#CC/C([S-])=C(\O)F,56 ± 2

isomer,energy
C=CN1CCCN(N=C)C1,0
C=NN1CCCN2CCC21,5 ± 1
C=CCN(C=C)CNN=C,15 ± 1

isomer,energy
F[C@@]12C[C@@H](CO1)CS2,0
OCC1C=C(F)SC1,11 ± 1
FC1=CC(CS)CO1,14 ± 1
FC(=S)CC1COC1,31 ± 1
F[C-]1CC2CO[S+]1C2,56 ± 1

isomer,energy
CS(=O)(=O)C(F)CC(F)F,0
C=S(=O)(O)C(F)CC(F)F,47 ± 1
CS(=O)(O)=C(F)CC(F)F,52 ± 1